Computed reactions, easiest found (gas phase, no zero-point energy; reactants and products apart; closed-shell steps only)

reaction, barrier, reaction energy (kcal/mol)
CC[C@@H]1C[C@H]1CS>>CC[C@H](C)[C@@H]1CS1  58 ± 1  -10 ± 1
CC[C@@H]1C[C@H]1CS>>CC[C@@H]1CC[C@H]1S  74 ± 2  -4 ± 1
CC[C@@H]1C[C@H]1CS>>C/C=C/C(C)CS  79 ± 2  -8 ± 1
C[C@@]1(CO)C=CC[C@@H]1O>>CC1(CO)C=CC=C1.O  66 ± 1  +12 ± 1
C[C@@]1(CO)C=CC[C@@H]1O>>C=CCC(C)(C=O)CO  71 ± 1  +11 ± 1
C[C@@]1(CO)C=CC[C@@H]1O>>C[C@@]12CO[C@@H]1CC[C@@H]2O  74 ± 1  +8 ± 1
C[C@@]1(CO)C=CC[C@@H]1O>>C/C(=C\CCC=O)CO  77 ± 1  +9 ± 1
C[C@@]1(CO)C=CC[C@@H]1O>>C[C@]12CO[C@H](C[C@@H]1O)C2  79 ± 1  -4 ± 1
C[C@@]1(CO)C=CC[C@@H]1O>>C/C=C\C(C)(C=O)CO  83 ± 1  +9 ± 1
C[C@@]1(CO)C=CC[C@@H]1O>>CC(/C=C\CC=O)CO  86 ± 1  +10 ± 1
C[C@@]1(CO)C=CC[C@@H]1O>>C=O.C[C@H]1C=CC[C@@H]1O  96 ± 1  +22 ± 1
CCOC(=O)OO>>C=C.O=C(O)OO  51 ± 1  +19 ± 1
CCOC(=O)OO>>CCO.O=C1OO1  60 ± 1  +34 ± 1
C[BH2-]/[O+]=C(/C)P(C)C>>CBOC(C)P(C)C  14 ± 1  -41 ± 1
O=C1C[C@@H]2O[C@H]1ON=C2O>>O=C1C[C@@H]2O[C@H]1ONC2=O  41 ± 1  -5 ± 1
O=C1C[C@@H]2O[C@H]1ON=C2O>>O=CC(=O)C/C=C(/O)N=O  44 ± 1  +24 ± 1
O=C1C[C@@H]2O[C@H]1ON=C2O>>O=C[C@H]1[C@@H]2ON=C(O)[C@H]1O2  80 ± 1  +25 ± 1
O=C1C[C@@H]2O[C@H]1ON=C2O>>OC1=C[C@@H]2O[C@H]1ON=C2O  81 ± 1  +15 ± 1
O=C1C[C@@H]2O[C@H]1ON=C2O>>OC1=NOC2=C(O)CC1O2  86 ± 1  +47 ± 1
O=C1C[C@@H]2O[C@H]1ON=C2O>>O=C=NOC1OCCC1=O  97 ± 1  +11 ± 1
C=C1NNCC1=C(C)C>>C=C(C)C1=C(C)NNC1  38 ± 1  -3 ± 1
C=C1NNCC1=C(C)C>>CC1(C)CC2=C1CNN2  61 ± 1  +24 ± 1
C=C1NNCC1=C(C)C>>C=NNC(C)=C=C(C)C  93 ± 2  +21 ± 1
C=C1NNCC1=C(C)C>>C=C1NN2CC12C(C)C  95 ± 1  +30 ± 1
C/C=C(\C)CC.CC(O)ONN>>CC[C@@H](C)[C@H](C)NNO[C@H](C)O  68 ± 1  -16 ± 1
C[C@@H](O)[Si@](C)(ON)C1=CN1>>C/[Si](ON)=C1/CN1.CC=O  43 ± 1  +22 ± 1
C[C@@H](O)[Si@](C)(ON)C1=CN1>>C[C@@H](O)[Si@]1(C)ON[C@@H]2[NH2+][C-]21  47 ± 1  +1 ± 1
C[C@@H](O)[Si@](C)(ON)C1=CN1>>C/[Si](ON)=C1C=N/1.CCO  64 ± 1  +38 ± 1
C[C@@H](O)[Si@](C)(ON)C1=CN1>>C[C@@H](O)[Si@](C)(ON)[C@@H]1C=N1  85 ± 2  -21 ± 1
C[C@@H](O)[Si@](C)(ON)C1=CN1>>C[C@@H](O)[Si@](C)(ON)C1=NC1  87 ± 2  -28 ± 1
COC1(Cl)NC=NO1>>COc1ncno1.Cl  12 ± 1  -7 ± 1
COC1(Cl)NC=NO1>>CO.Clc1ncno1  51 ± 1  +6 ± 1
COC1(Cl)NC=NO1>>CO/C(Cl)=N\C=N/O  59 ± 1  +14 ± 1
COC1(Cl)NC=NO1>>COC1(Cl)N[C]NO1  63 ± 1  +28 ± 1
C[C@@]1(C#N)C[C@]12C=CS2>>CC1(C#N)C/C1=C/C=S  32 ± 1  +4 ± 1
C[C@@]1(C#N)C[C@]12C=CS2>>C/C(C#N)=C1/C=CSC1  48 ± 2  -36 ± 1
C[C@@]1(C#N)C[C@]12C=CS2>>C=C(C#N)CC1=CCS1  50 ± 1  -9 ± 1
C[C@@H]1C=CC[C@]1(C)Br>>Br.CC1=CC=CC1C  44 ± 1  +16 ± 1
C[C@@H]1C=CC[C@]1(C)Br>>Br.C=C1CC=CC1C  45 ± 1  +22 ± 1
C[C@@H]1C=CC[C@]1(C)Br>>C[C@@H]1[C@H](C)C=C[C@@H]1Br  57 ± 1  0 ± 1
C[C@@H]1C=CC[C@]1(C)Br>>CC1=C(C)CC(Br)C1  69 ± 1  -4 ± 1
C=C(N(C)N)N(C)CN>>C/N=C(/C)N(C)N.C=N  44 ± 1  +15 ± 1
C=C(N(C)N)N(C)CN>>C=C(NC)N(C)N.C=N  59 ± 1  +17 ± 1